Lowest calculated barriers found (gas phase, electronic energies; reactants and products apart)

reaction, reaction energy, barrier (kcal/mol)
C1=CCC=C1.C=C(C)C1C=CCC1>>C[C@@]1([C@@H]2C=CCC2)C[C@H]2C=C[C@@H]1C2  -24.6 ± 0.5  23.5 ± 0.5
C1=CCC=C1.C=C(C)C1C=CCC1>>C=C(C)[C@@H]1CCC[C@@H]1C1C=CC=C1  -20.0 ± 0.5  34.4 ± 0.5
C1=CCCC1.O=[N+]([O-])O>>ON1O[C@H]2CCC[C@H]2O1  -14.6 ± 0.7  24.5 ± 0.6
C1=CCCC1.O=[N+]([O-])O>>O=[N+]([O-])OC1CCCC1  -17.9 ± 0.6  24.9 ± 0.6
C1=CCCC1.O=[N+]([O-])O>>[O-][NH+](O)OC1C=CCC1  +12.2 ± 0.7  60.0 ± 0.6
C=C1C=CC1F.CCC1C=NC1>>CC[C@@H]1CN2[C@@H]3C=C(C[C@@H]12)[C@@H]3F  +5.9 ± 0.8  27.9 ± 1.0
C=C1C=CC1F.CCC1C=NC1>>CC[C@@H]1C=N[C@H]1[C@]1(C)C=C[C@H]1F  -29.7 ± 0.8  34.2 ± 0.8
C/C=C(/N)C(=O)C(C)=S>>C=C/C(N)=C(\O)C(C)=S  -0.6 ± 0.6  31.4 ± 0.7
C/C=C(/N)C(=O)C(C)=S>>C/C=C1/NC(C)(S)C1=O  +6.6 ± 0.6  36.8 ± 0.7
C/C=C(/N)C(=O)C(C)=S>>C=C[C@@]1(N)S[C@H](C)C1=O  -1.6 ± 0.6  40.9 ± 0.6
C/C=C(/N)C(=O)C(C)=S>>C=C1SC1(O)/C(N)=C\C  +20.2 ± 0.6  44.4 ± 0.6
C/C=C(/N)C(=O)C(C)=S>>C=C1SC(N)(CC)C1=O  -4.4 ± 0.6  52.3 ± 0.6
C1=CCCC1.C=P>>PCC1C=CCC1  -25.4 ± 0.5  21.3 ± 0.5
C1=CCCC1.C=P>>CPC1C=CCC1  -29.5 ± 0.5  21.7 ± 0.5
C1=CCCC1.C=P>>CPC1CC=CC1  -28.9 ± 0.5  69.7 ± 0.5
O[C]CCO>>O[C@@H]1C[C@H]1O  -33.9 ± 0.2  28.4 ± 0.2
O[C]CCO>>CCO.[C-]#[O+]  -53.7 ± 0.2  58.3 ± 0.3
C#[N+][O-].N#CC1C=CCC1>>N#C[C@@H]1CC[C@H]2ON=C[C@@H]12  -48.0 ± 0.7  11.4 ± 0.7
C#[N+][O-].N#CC1C=CCC1>>C1=CC(c2ncno2)CC1  -53.6 ± 0.7  14.2 ± 0.7
CC/C(C(=O)Cl)=C(/O)NC>>CC/C(C(=O)NC)=C(/O)Cl  +0.5 ± 0.7  2.5 ± 0.7
CC/C(C(=O)Cl)=C(/O)NC>>CCC(=C=O)C(=O)NC.Cl  +18.9 ± 0.7  17.3 ± 0.7